Calculated reactions (gas phase, no zero-point energy; closed-shell steps only; from a machine-learned potential)

**CN1CC1C(C)(C)C**
- C/N=C/CC(C)(C)C: activation energy 267 ± 9 kJ/mol
- C=NCCC(C)(C)C: activation energy 278 ± 9 kJ/mol
- C=NC(C)C(C)(C)C: activation energy 286 ± 9 kJ/mol
- C/N=C(/C)C(C)(C)C: activation energy 293 ± 9 kJ/mol
**OC1(Cl)C=CCSC1**
- Cl.O=C1C=CCSC1: activation energy 124 ± 2 kJ/mol
- Cl.OC1=CC=CSC1: activation energy 148 ± 2 kJ/mol
- Cl.OC1=CSCC=C1: activation energy 170 ± 2 kJ/mol
- O[C@]12CSC[C@H]1[C@H]2Cl: activation energy 203 ± 3 kJ/mol
- ClC1=CC=CSC1.O: activation energy 280 ± 2 kJ/mol
- C=CCC(O)(Cl)C=S: activation energy 307 ± 2 kJ/mol
- Cl[C@]12CSCC[C@H]1O2: activation energy 311 ± 2 kJ/mol
- OCC1(Cl)C=CCS1: activation energy 335 ± 2 kJ/mol
**C=C(N)C(C)(C)C(C)(O)Br**
- Br.C=C(N)C(C)(C)C(C)=O: activation energy 99 ± 3 kJ/mol
- CC(=[NH2+])C(C)(C)C(C)=O.[Br-]: activation energy 119 ± 3 kJ/mol
- C=C(N)C(C)(Br)C(C)(C)O: activation energy 195 ± 3 kJ/mol
- CC(=N)C(C)(C)C(C)(O)Br: activation energy 279 ± 3 kJ/mol
- C[C@]1([C@@](C)(O)Br)C[C@]1(C)N: activation energy 345 ± 9 kJ/mol